Loss of ketene, calculated barrier and reaction energy (electronic energies, gas phase; products apart, ions in contact; closed-shell steps only; from a machine-learned potential)

(barrier, reaction energy; kcal/mol)
CC(=O)OC(=O)C=S(C)(=O)[O-] → C=C=O.CS(=O)([O-])=CC(=O)O: 71.7 ± 0.8, 29.3 ± 0.8
COC(CC=O)/C(C)=C/Br → C=C=O.CO/C=C(\C)CBr: 70.7 ± 0.7, 19.3 ± 0.7
C=C(C)C(C)(CC)C(=C)O → C=C(C)C(C)CC.C=C=O: 87.4 ± 0.4, 14.7 ± 0.4
C=CC(C=C)CC(C)=O → C=C=O.C=CC(C)C=C: 89.5 ± 0.4, 27.7 ± 0.4
CC(=O)SC=O → C=C=O.OC=S: 39.2 ± 0.4, 31.4 ± 0.4
CSC(C)(CN)OC(C)=O → C=C=O.CSC(C)(O)CN: 74.8 ± 0.7, 31.5 ± 0.7